Isomers by computed energy, kJ/mol (electronic energies, gas phase; best shapes found)

| isomer | energy |
|---|---|
| CC1(Br)CC(=O)N1 | 0 |
| CC1(Br)CC(O)=N1 | 64 ± 2 |
| CC1(Br)CN1C=O | 103 ± 2 |
| CC1(Br)C=C(O)N1 | 130 ± 2 |

| isomer | energy |
|---|---|
| CN1CCOC1=O | 0 |
| C/N=C/COC=O | 102 ± 2 |
| CN/C=C/OC=O | 119 ± 2 |

| isomer | energy |
|---|---|
| C/C(=C/C(C)(C)F)C(=S)Br | 0 |
| CSC(Br)=C=CC(C)(C)F | 69 ± 3 |
| CS/C(Br)=C1/C(F)C1(C)C | 112 ± 3 |
| CS[C]/C(Br)=C\C(C)(C)F | 179 ± 3 |

| isomer | energy |
|---|---|
| C[C@@H](Cl)[C@]1(C)OCN(C)S1 | 0 |
| C/C(Cl)=C(/C)SN(C)CO | 40 ± 3 |
| C=C(SN(C)CO)C(C)Cl | 52 ± 3 |

| isomer | energy |
|---|---|
| C[C@@H]1NO[C@@H](C)[C@H]2[C@@H]1C[C@H]2Cl | 0 |
| C=C[C@H]1[C@@H]([C@H](C)NO)C[C@H]1Cl | 75 ± 3 |
| C[C@H]1CC/C(Cl)=C/[C@H](C)ON1 | 86 ± 3 |

| isomer | energy |
|---|---|
| CCCSC=S | 0 |
| CC[C@@H]1S[C@H]1S | 22 ± 2 |
| CCC(S)C=S | 28 ± 2 |
| CCC=C(S)S | 29 ± 2 |
| C/C=C\C(S)S | 44 ± 2 |
| CCC([S-])C=[SH+] | 200 ± 9 |
| CCC1[CH-][S+]1S | 220 ± 2 |